Calculated reaction path (gas phase, electronic energies; ±0.6 kcal/mol)

CCC1(F)C=C(N)P1 → CC/C(F)=C\C(N)=P (ring opening)

Reactant (Å):
C 2.1 1.3 0.7
C 1.0 0.4 1.1
C -0.2 0.5 0.1
F -0.6 1.8 0.1
C -1.3 -0.5 0.3
C -1.3 -1.1 -0.9
N -2.1 -2.1 -1.4
P 0.1 -0.2 -1.6
H 1.8 2.4 0.8
H 3.0 1.2 1.4
H 2.5 1.2 -0.3
H 0.6 0.6 2.1
H 1.4 -0.6 1.1
H -1.9 -0.7 1.2
H -1.7 -2.6 -2.2
H -2.6 -2.6 -0.8
H -0.6 0.8 -2.3

Transition state (Å), 25 kcal/mol above it:
C 2.0 1.3 0.6
C 0.9 0.4 1.1
C -0.4 0.7 0.4
F -0.8 1.9 0.7
C -1.5 -0.2 0.1
C -1.1 -1.1 -0.9
N -1.7 -2.3 -1.2
P 0.2 -0.4 -1.9
H 1.8 2.3 0.7
H 2.9 1.1 1.2
H 2.3 1.1 -0.4
H 0.7 0.5 2.1
H 1.1 -0.7 0.9
H -2.4 -0.1 0.6
H -1.3 -2.8 -1.9
H -2.0 -2.9 -0.4
H -0.4 0.8 -2.1

Product (Å), at -1 kcal/mol:
C 1.7 1.7 0.6
C 0.9 0.4 1.0
C -0.5 0.5 0.7
F -1.2 1.5 1.4
C -1.3 -0.2 -0.2
C -0.8 -1.2 -1.1
N -1.7 -2.3 -1.0
P 0.5 -1.2 -2.1
H 1.3 2.6 1.1
H 2.7 1.6 0.9
H 1.6 1.8 -0.5
H 1.0 0.3 2.1
H 1.3 -0.4 0.5
H -2.4 0.1 -0.2
H -1.4 -3.1 -1.6
H -2.2 -2.5 -0.2
H 0.8 0.1 -1.9

Bond lengths, start to saddle to product (Å; atoms in order): C3–P8 1.91, 2.56, 3.46